Easiest reactions found, calculated (gas phase, electronic energies; reactants and products apart; closed-shell steps only; from a machine-learned potential)

Reactions of CC1(N=O)CCS1

| product | barrier (kcal/mol) | reaction energy (kcal/mol) | kind |
|---|---|---|---|
| CC(CC[S-])=[N+]=O | 36.0 ± 2.1 | +25.1 ± 2.1 | ring opening |

Reactions of C=C(O)SC(O)C(=C)C

| product | barrier (kcal/mol) | reaction energy (kcal/mol) | kind |
|---|---|---|---|
| C=C(C)C=O.CC(O)=S | 21.8 ± 0.6 | -5.3 ± 0.6 |  |
| C/C(=C\O)CCC(O)=S | 22.4 ± 0.6 | -15.9 ± 0.6 | [3,3] sigmatropic shift |
| C=C(C)C=O.C=C(O)S | 37.2 ± 0.6 | +11.9 ± 0.6 |  |
| CC1(C)CC(=O)SC1O | 40.0 ± 0.6 | -38.9 ± 0.6 |  |

Reactions of FC1(Cl)CN=CO1

| product | barrier (kcal/mol) | reaction energy (kcal/mol) | kind |
|---|---|---|---|
| Cl.Fc1cnco1 | 51.1 ± 0.5 | +13.5 ± 0.5 | loss of hydrogen chloride |
| O=C(F)C/N=C\Cl | 55.3 ± 0.5 | -2.5 ± 0.5 |  |
| Clc1cnco1.F | 60.5 ± 0.5 | +7.9 ± 0.5 | loss of hydrogen fluoride |
| O=C(Cl)C/N=C\F | 63.5 ± 0.5 | +1.9 ± 0.5 |  |
| [C-]#[N+]CC(O)(F)Cl | 63.6 ± 0.5 | +16.8 ± 0.5 |  |
| O=CN1CC1(F)Cl | 69.1 ± 0.5 | +24.5 ± 0.5 | [1,3] shift of a group |
| O=C/N=C\C(F)Cl | 79.3 ± 0.6 | +15.1 ± 0.5 |  |
| O=CN/C=C(/F)Cl | 87.8 ± 0.5 | +5.0 ± 0.5 |  |

Reactions of C=C(O)P(C)N.CCC(=N)SN

| product | barrier (kcal/mol) | reaction energy (kcal/mol) | kind |
|---|---|---|---|
| CCC(N)(CC(=O)P(C)N)SN | 20.4 ± 0.8 | -21.9 ± 0.8 | addition |
| CCC(=N)SNC(C)(O)P(C)N | 47.6 ± 0.8 | -21.5 ± 0.8 | addition |

Reactions of C=CC1(CC)C(N)=C1O

| product | barrier (kcal/mol) | reaction energy (kcal/mol) | kind |
|---|---|---|---|
| C=C/C(CC)=C(/O)[C]N | 17.7 ± 0.6 | -11.9 ± 0.6 | ring opening |
| C=C/C(CC)=C(/N)[C]O | 23.8 ± 0.7 | +2.0 ± 0.7 | ring opening |
| C/C=C(\CC)C(N)=C=O | 28.9 ± 0.6 | -39.4 ± 0.6 |  |
| C/C=C(\CC)C(O)=C=N | 39.0 ± 0.6 | -25.9 ± 0.6 |  |
| C=CC(CC)C(N)=C=O | 60.3 ± 0.7 | -32.0 ± 0.6 |  |

Reactions of CCC(F)(C=O)C(=N)C#N

| product | barrier (kcal/mol) | reaction energy (kcal/mol) | kind |
|---|---|---|---|
| CC/C(F)=C(\N)C#N.[C-]#[O+] | 38.2 ± 0.7 | -2.1 ± 0.7 | loss of carbon monoxide |
| C/C=C(/C=O)C(=N)C#N.F | 67.8 ± 0.7 | +6.2 ± 0.7 | loss of hydrogen fluoride |
| CCC(F)(C#N)C=O.[C-]#[NH+] | 72.8 ± 0.7 | +26.1 ± 0.7 |  |
| C/C=C(\F)C=O.N=C=C=N | 75.4 ± 0.7 | +62.6 ± 0.7 |  |
| CCC(=C=O)C(=N)C#N.F | 78.9 ± 0.7 | +3.2 ± 0.7 | loss of hydrogen fluoride |
| N=C1CCC(F)(C=O)C1=N | 92.0 ± 0.8 | -5.9 ± 0.7 |  |

Reactions of CC(=C=C=N)C(S)=C(C)C

| product | barrier (kcal/mol) | reaction energy (kcal/mol) | kind |
|---|---|---|---|
| CC(=C=C=N)C(=S)C(C)C | 48.6 ± 0.7 | -3.6 ± 0.7 |  |
| C=C(C)C1(S)C(C)=C1C=N | 49.3 ± 0.7 | +9.4 ± 0.7 |  |

Reactions of CC1=CSCC1.C[Si]1(C)NNS1

| product | barrier (kcal/mol) | reaction energy (kcal/mol) | kind |
|---|---|---|---|
| CC1(N2NS[Si]2(C)C)CCSC1 | 54.5 ± 0.9 | -19.3 ± 0.8 | addition |
| C[Si](C)([S-])[NH2+]NCC1=CSCC1 | 66.1 ± 0.9 | -27.2 ± 0.8 |  |
| C[C@]1(C[Si@]2(C)NNS2)CCSC1 | 85.0 ± 0.9 | -17.9 ± 0.8 | addition |

Reactions of C[SiH2]C/C(C)=C/NN

| product | barrier (kcal/mol) | reaction energy (kcal/mol) | kind |
|---|---|---|---|
| C=C(C)CNN.C=[SiH2] | 62.1 ± 0.6 | +55.3 ± 0.6 |  |
| C[SiH2]CC(C)/C=N/N | 63.3 ± 0.6 | -8.0 ± 0.6 | [1,3] hydrogen shift |
| C[SiH2]CC(C)/C=[NH+]/[NH-] | 73.5 ± 0.6 | +14.9 ± 0.6 | [1,4] hydrogen shift |

Reactions of O=C=C(CF)SCCNO

| product | barrier (kcal/mol) | reaction energy (kcal/mol) | kind |
|---|---|---|---|
| C=C1SCCN(O)C1=O.F | 27.9 ± 0.7 | -23.8 ± 0.7 | loss of hydrogen fluoride |
| O=C1ONCCSC1CF | 54.3 ± 0.7 | -26.1 ± 0.7 |  |
| N=CCSC(=C=O)CF.O | 62.7 ± 0.8 | -23.5 ± 0.7 | loss of water |
| O=C=C(CF)SCNCO | 86.3 ± 0.8 | -27.1 ± 0.7 |  |

Reactions of CC/C(=C/CF)C(=S)OC

| product | barrier (kcal/mol) | reaction energy (kcal/mol) | kind |
|---|---|---|---|
| CCC(/C=C/F)=C(/S)OC | 35.7 ± 0.7 | +13.9 ± 0.7 | [1,5] hydrogen shift |
| CC[C@]1(/C=C/F)S[C@@H]1OC | 66.3 ± 0.7 | +13.1 ± 0.7 |  |
| CCC(/C=C\F)=C(\S)OC | 67.7 ± 0.7 | +14.3 ± 0.7 | [1,5] hydrogen shift |
| C=O.CCC(=C=S)CCF | 70.0 ± 0.7 | +28.4 ± 0.7 | loss of formaldehyde |
| C=C/C(=C\C)C(=S)OC.F | 75.5 ± 0.7 | +10.8 ± 0.7 | loss of hydrogen fluoride |

Reactions of O=C=C1N=CCO1

| product | barrier (kcal/mol) | reaction energy (kcal/mol) | kind |
|---|---|---|---|
| C=CN=C=O.[C-]#[O+] | 34.5 ± 0.5 | -33.4 ± 0.5 | loss of carbon monoxide |
| O=Cc1ncco1 | 49.8 ± 0.6 | -34.9 ± 0.5 | [1,5] hydrogen shift |
| [C-]#[O+].c1cocn1 | 71.8 ± 0.5 | -34.0 ± 0.5 | loss of carbon monoxide |
| O=C=C=NCC=O | 72.2 ± 2.1 | +18.8 ± 0.5 |  |
| [C-]#[N+]C(=C=O)OC | 79.6 ± 0.5 | +23.6 ± 0.5 |  |